Computed activation energies (gas phase, no zero-point energy; ±9 kJ/mol)

Reactions of COC#C[C@H]1N2CS[C@]12Cl
1. C=NC(C#COC)C(=S)Cl; barrier 104 kJ/mol
2. C=S.COC#CC1N=C1Cl; barrier 220 kJ/mol